Calculated reactions and barriers (electronic energies, gas phase; reactants and products apart; from a machine-learned potential)

COC1C=N[NH:3]1.P1[CH:1]=[N:2]1>>CO[C@H]1C=N[N:3]1[C@@H:1]1P[NH:2]1
broken N3–H4; formed C1–N3, N2–H4
activation energy 112 ± 3 kJ/mol, ΔE = -115 ± 3 kJ/mol

CO[CH:3]1C=[N:4]N1.P1[CH:1]=[N:2]1>>CO[C:3]1=C[N:4]([CH:1]2P[NH:2]2)N1
broken C3–H5; formed C1–N4, N2–H5
activation energy 125 ± 3 kJ/mol, ΔE = -89 ± 3 kJ/mol

COC1C=N[NH:3]1.N1=[CH:1][PH:2]1>>COC1C=N[N:3]1[PH:2]N=[CH2:1]
broken C1–P2, N3–H4; formed C1–H4, P2–N3
activation energy 130 ± 3 kJ/mol, ΔE = -169 ± 3 kJ/mol

CC/[CH:1]=C(\SC)[O:2][CH2:3][CH2:4]O>>CC[CH2:1]C(SC)=[O:2].O[CH:4]=[CH2:3]
broken O2–C3, C4–H5; formed C1–H5
activation energy 185 ± 3 kJ/mol, ΔE = -35 ± 3 kJ/mol

CC/[CH:1]=[C:2](/OCCO)[S:3][CH3:4]>>CC[C@@H:1]1[C@:2](OCCO)([CH3:4])[S:3]1
broken S3–C4; formed C1–S3, C2–C4
activation energy 295 ± 9 kJ/mol, ΔE = -28 ± 3 kJ/mol

CC/C=C(\SC)[O:1][CH2:2][CH2:3]O>>CC/C=C(\SC)[OH:1].O[CH:3]=[CH2:2]
broken O1–C2, C3–H4; formed O1–H4
activation energy 304 ± 3 kJ/mol, ΔE = 52 ± 3 kJ/mol

CC/[CH:1]=[C:2](/OCC[OH:3])SC>>CC[C@H:1]1[C@H:2](SC)OCC[O:3]1
broken O3–H4; formed C1–O3, C2–H4
activation energy 322 ± 3 kJ/mol, ΔE = -43 ± 3 kJ/mol

CC/C=C(/O[CH2:1][CH2:2][OH:3])SC>>CC/C=C(/O[CH:1]=[CH2:2])SC.[OH2:3]
broken C1–H4, C2–O3; formed O3–H4
activation energy 324 ± 3 kJ/mol, ΔE = 50 ± 3 kJ/mol

CC/C=C(/O[CH2:1][CH2:2][OH:3])SC>>CC/C=C(/O[CH3:1])SC.[CH2:2]=[O:3]
broken C1–C2, O3–H4; formed C1–H4
activation energy 410 ± 3 kJ/mol, ΔE = 95 ± 3 kJ/mol